Calculated barriers for different R in [R]C=CC#N with phosphine (addition) (electronic energies, gas phase; relative to separate molecules; closed-shell steps only; lowest routes found)

R = methylthio: CS/C=C/C#N.P → CS/C=C/C(=N)P

barrier, reaction energy (kcal/mol)
R = dimethylamino, 48.9 ± 0.6, -5.2 ± 0.6
R = H, 52.4 ± 0.4, -7.0 ± 0.3
R = methylthio, 52.8 ± 0.5, -5.8 ± 0.5
R = chloro, 53.1 ± 0.4, -7.8 ± 0.4
R = carboxymethyl, 53.1 ± 0.6, -6.5 ± 0.6
R = ethyl, 53.2 ± 0.5, -5.7 ± 0.5
R = methyl, 53.3 ± 0.5, -4.3 ± 0.4
R = phenoxy, 53.7 ± 0.8, -5.8 ± 0.8
R = isopropenyl, 55.1 ± 0.6, -6.8 ± 0.6
R = methylsulfinyl, 55.5 ± 0.6, -7.2 ± 0.6